Calculated barriers (electronic energies, gas phase; closed-shell steps only; machine-learned potential, ±0.9 kcal/mol)

From COC(=O)COC(=O)/C=C/N(C)C
* C=O.CN(C)/C=C/C(=O)OC[C]O, Ea = 106 kcal/mol